Ring closure (ring of 4), calculated barrier and reaction energy (electronic energies, gas phase; closed-shell steps only)

(barrier, reaction energy; kcal/mol)
C#CC(=O)C(Cl)=C=S>>C#CC1=C(Cl)C(=S)O1  22.2 ± 0.6  15.6 ± 0.6
C=C=C(C)/C=C/F>>C=C1C(C)=CC1F  31.7 ± 0.5  -6.2 ± 0.5
CC#CC[S-]>>CC1=[C-]CS1  36.5 ± 0.4  27.7 ± 0.4
C=C(C)C(=C=CCC)CC>>CC/C=C1/CC(C)=C1CC  37.7 ± 0.4  -5.2 ± 0.4
C=CC(=C)C(=C)C(=C=S)SC>>C=CC1=C(C(=C=S)SC)CC1  40.2 ± 0.8  2.5 ± 0.8
C=C/C(C)=C/Cl>>CC1=CCC1Cl  40.5 ± 0.4  7.6 ± 0.4
C=C(C#CC)/C=C/C>>CC#CC1=CC(C)C1  44.3 ± 0.3  9.6 ± 0.3
C=NC1=CC(O)(O)O1>>OC1(O)OC2=NCC21  50.2 ± 0.6  30.4 ± 0.6
C=C(N)/C(=C\N)OC>>COC1=C(N)CC1N  51.3 ± 0.6  8.7 ± 0.6
N[Si@H]1C(S)=NC(=C=S)[C@@H]1Br>>N[Si@@H]1[C@@H](Br)C2=N[C@]1(S)C2=S  62.8 ± 0.9  57.9 ± 0.8